Calculated barriers (electronic energies, gas phase; ±0.016 eV)

Reactant: CCCC(CO)C(C)=O
Product: C=O.CCC/C=C(\C)O
Barrier: 1.73 eV

Reactant: CCCC(CO)C(C)=O
Product: CCC[C@H]1CO[C@@]1(C)O
Barrier: 2.27 eV

Reactant: CCCC(CO)C(C)=O
Product: CCC/C(CO)=C(\C)O
Barrier: 2.52 eV

Reactant: CCCC(CO)C(C)=O
Product: C/C(O)=C\CO.C=CC
Barrier: 2.87 eV

Reactant: CCCC(CO)C(C)=O
Product: C=C=O.CCCCCO
Barrier: 4.05 eV

Reactant: CCCC(CO)C(C)=O
Product: CCCCCOC(C)=O
Barrier: 4.51 eV